Computed reactions, easiest found (gas phase, no zero-point energy; products apart, ions in contact; ±0.6 kcal/mol)

reactant: CC(=O)C1(O)OCC=CB1O
product: CC(=O)C(=O)B(O)/C=C\CO
barrier: 49 kcal/mol
reaction energy: 12 kcal/mol

reactant: CC(=O)C1(O)OCC=CB1O
product: C.O=C1OCC=CB1O.[C-]#[O+]
barrier: 68 kcal/mol
reaction energy: 3 kcal/mol

reactant: CC(=O)C1(O)OCC=CB1O
product: CC(=O)[C@@]12OC[C@@H](CB1O)O2
barrier: 73 kcal/mol
reaction energy: 2 kcal/mol

reactant: COC1CN1F
product: C=NC(F)OC
barrier: 26 kcal/mol
reaction energy: -58 kcal/mol

reactant: COC1CN1F
product: COC1C=N1.F
barrier: 53 kcal/mol
reaction energy: -23 kcal/mol

reactant: COC1CN1F
product: COC1=NC1.F
barrier: 61 kcal/mol
reaction energy: -28 kcal/mol

reactant: COC1CN1F
product: CON1CC1F
barrier: 81 kcal/mol
reaction energy: -9 kcal/mol

reactant: FC(F)/C=[O+]\CC(F)F
product: F[C+](F)COCC(F)F
barrier: 32 kcal/mol
reaction energy: 11 kcal/mol

reactant: FC(F)/C=[O+]\CC(F)F
product: F.F/C=C/[O+]=C\C(F)F
barrier: 68 kcal/mol
reaction energy: 11 kcal/mol

reactant: CC1OCP1C(N)=O
product: C=PC(N)=O.CC=O
barrier: 34 kcal/mol
reaction energy: 6 kcal/mol

reactant: CC1OCP1C(N)=O
product: C/C=P/C(N)=O.C=O
barrier: 41 kcal/mol
reaction energy: 12 kcal/mol

reactant: CC1OCP1C(N)=O
product: CC1OCP1C(=N)O
barrier: 45 kcal/mol
reaction energy: 11 kcal/mol

reactant: CC1OCP1C(N)=O
product: CC1OCP1.N=C=O
barrier: 76 kcal/mol
reaction energy: 16 kcal/mol

reactant: CC1OCP1C(N)=O
product: C=[PH](C(C)=O)C(N)=O
barrier: 89 kcal/mol
reaction energy: 18 kcal/mol